Lowest calculated barriers found (gas phase, no zero-point energy; relative to separate molecules; machine-learned potential, ±0.7 kcal/mol)

Start: C=C(C#CNO)C1=CCS1

| product | reaction energy (kcal/mol) | barrier (kcal/mol) | kind |
|---|---|---|---|
| C=CC(=S)C(=C)C#CNO | 0 | 28 | ring opening |
| CC(=C=C=NO)C1=CCS1 | -8 | 60 | [1,5] hydrogen shift |
| C=C(C1=CCS1)C1=CN1O | 16 | 64 |  |
| C/C(C#CNO)=C1\C=CS1 | 1 | 82 | [1,5] hydrogen shift |

Start: CCC1CCNC(=O)C1

| product | reaction energy (kcal/mol) | barrier (kcal/mol) | kind |
|---|---|---|---|
| CCC1CCN=C(O)C1 | 10 | 44 | [1,3] hydrogen shift |
| CCC1C=C(O)NCC1 | 22 | 67 | [1,3] hydrogen shift |
| CCC1C=C([O-])[NH2+]CC1 | 43 | 80 | hydrogen shift |
| C=CC(CC)CC(=N)O | 27 | 82 |  |
| CCC(CC=N)CC=O | 33 | 88 |  |
| CCC(C)CCN=C=O | 14 | 104 |  |
| C=NC(=O)CC(C)CC | 28 | 115 |  |

Start: C=CCOC=S.C[C@@]1(N)N[C@H]1F

| product | reaction energy (kcal/mol) | barrier (kcal/mol) | kind |
|---|---|---|---|
| C[C@@]1(NCCCOC=S)N[C@H]1F | -17 | 52 | addition |
| C[C@H](COC=S)N[C@]1(C)N[C@H]1F | -20 | 82 | addition |